Computed reactions and barriers (gas phase, no zero-point energy; closed-shell steps only)

Cl[C@:1]12C=[CH:2][C@H](N1)[CH2:3]2 → Cl[C:1]1=C[C@@H:2]2[C@H](N1)[CH2:3]2 ([1,3] shift of a group): broken C1-C3; formed C2-C3; barrier 1.65 ± 0.09 eV; energy change -0.79 ± 0.02 eV

Cl[C@]12N[C@H:2](C=[CH:1]1)[CH2:3]2 → Cl[C@]12N[CH:2]=C[C@H:1]1[CH2:3]2 ([1,3] shift of a group): broken C2-C3; formed C1-C3; barrier 1.72 ± 0.09 eV; energy change -0.80 ± 0.02 eV

Cl[C@]12C[C@H]([CH:2]=[CH:1]1)[NH:3]2 → Cl[C@]12C[C@@H]3[C@H:2]([CH2:1]1)[N:3]32 (rearrangement): broken N3-H4; formed C1-H4, C2-N3; barrier 3.44 ± 0.09 eV; energy change 0.24 ± 0.02 eV

CC(N)[C:3](C(C)(C)[CH2:2]N=[CH2:1])=[O:4] → C[C@H](N)[C@@:3]1([OH:4])C(C)(C)[CH:2]=N[CH2:1]1 (rearrangement): broken C2-H5; formed C1-C3, O4-H5; barrier 3.04 ± 0.09 eV; energy change -0.43 ± 0.03 eV

CC(N)[C:3](C(C)(C)[CH2:2]N=[CH2:1])=[O:4] → C[C@H](N)[C@:3]1([OH:4])C(C)(C)[CH:2]=N[CH2:1]1 (rearrangement): broken C2-H5; formed C1-C3, O4-H5; barrier 3.08 ± 0.09 eV; energy change -0.39 ± 0.03 eV